Calculated relative energies of isomers, kcal/mol (electronic energies, gas phase; best shapes found)

isomer,energy
O=C1C[C@]2(O)C[C@]2(Cl)C1,0
CC(=O)CC1(Cl)CC1=O,22 ± 1
C=C(O)CC1(Cl)C=C1O,45 ± 1
C=C(O)CC1(O)C=C1Cl,48 ± 1

---

isomer,energy
CCC(=N)C(O)NC,0
CC/C(N)=C(\O)NC,5 ± 1
CC[C@]1(N)O[C@H]1NC,14 ± 1

---

isomer,energy
CSCC(=O)N(C)C,0
CCSC(=O)CNC,5 ± 1
CSC(=O)CN(C)C,10 ± 1
COC(=S)CN(C)C,25 ± 1
CS/C(O)=C/N(C)C,26 ± 1
CSC1(O)CN(C)C1,31 ± 1
CS/C(O)=C\N(C)C,31 ± 1

---

isomer,energy
CCSSC(=O)COC(C)=O,0
CSCSC(=O)COC(C)=O,6 ± 1
C=C1OCC(O)(SCSC)O1,38 ± 1

---

isomer,energy
CC/C(=N/O)C(C)NC=N,0
CCC(=N/O)/C(C)=N/CN,10 ± 1
CC/C(N=O)=C(\C)NCN,17 ± 1
CCC(N=O)C1(C)NCN1,41 ± 1
CCC(=N\[O-])/C(C)=N/C[NH3+],65 ± 1

---

isomer,energy
C=C1CC(=O)CCN1,0
C=C1CCN=C(C)O1,3 ± 1
C#CCCNC(C)=O,16 ± 1
C=C1CCNC(=C)O1,19 ± 1
C=C=NCCC(C)=O,22 ± 1
C=CC(=C)OC(=C)N,30 ± 1
C=C=NCCC(=C)O,33 ± 1
C#CCCNC(=C)O,41 ± 1
C=C=CCNC(=C)O,42 ± 1
C#CNCCC(=C)O,49 ± 1

---

isomer,energy
CSNCN1CNCOC1,0
C=NCN(CO)CNSC,10 ± 1
C=NCOCNCNSC,16 ± 1

---

isomer,energy
C=CC1(O)ON=C(Cl)C1=S,0
O=NC1(Cl)CC=C(O)C1=S,0
O=[NH+]C1(Cl)C=CC(O)=C1[S-],15 ± 2
OC1=C2SN3O[C@H]1C[C@]23Cl,43 ± 1

---

isomer,energy
COP(=O)(OC)OCSC,0
COP1(O)(OC)CSCO1,28 ± 1
CO[PH]1(OC)OCSCO1,47 ± 1
COP1(O)(OCSC)CO1,50 ± 1

---

isomer,energy
COP(=O)(OC)OCB(O)O,0
COP1(O)(OC)OCB(O)O1,16 ± 1
COP1(O)(OC)OC1B(O)O,47 ± 1
COP1(O)(OCB(O)O)CO1,51 ± 1